Isomers, calculated energies in kJ/mol (electronic energies, gas phase; best shapes found; from a machine-learned potential, ±3 kJ/mol)

OB(O)C/C=C1/COCO1  0
COCC(=O)/C=C/B(O)O  22
CO/C=C(O)\C=C\B(O)O  52
COCC(O)=C=CB(O)O  98

CC(=O)/C=C/N(C)C  0
C=C(O)/C=C/N(C)C  58
C/C(O)=C/C1CN1C  104
C=C1CC(N(C)C)O1  105
CC1=CC(N(C)C)O1  120
CC(O)=C=CN(C)C  129
C=C([O-])CC=[N+](C)C  175

C=CC1=C(C)N(N)[Si@@H](C)[C@H]1F  0
C=CC1=C(C)N(N)[Si@@H](C)[C@@H]1F  2
C=CC(=C(\F)[SiH2]C)/C(C)=N/N  94
C=CC(=C(\C)NN)/C(F)=[SiH]\C  245

O=C=C(CCl)C(F)(Cl)Cl  0
FC(=C=C(Cl)Cl)OCCl  140
FC(Cl)=C=C(Cl)OCCl  147
FC(Cl)(Cl)C#COCCl  184
F/C(Cl)=C(\Cl)[C]OCCl  240
FC([C]OCCl)=C(Cl)Cl  259

CC#CC(O)(C#N)Cc1ccc(F)cc1  0
C=C1C=CC(F)=CC1C(C)=C=C(O)C#N  119
CC1=C2[C@@H]3C=C(F)[C@H]1C=C3C[C@@]2(O)C#N  206

O=C1C=CSCCC1  0
C=CC/C(O)=C/C=S  52
C=CCC(=O)/C=C\S  58
C=CCC(S)C=C=O  100
C=CCC(O)=C=CS  179